Lowest calculated barriers found (gas phase, electronic energies; products apart; closed-shell steps only; machine-learned potential)

**N#CC/C=N/CCCO**

| product | barrier (kcal/mol) | reaction energy (kcal/mol) | kind |
|---|---|---|---|
| N#CCC1NCCCO1 | 53.7 ± 0.6 | -11.6 ± 0.6 |  |
| C=CO.C=NCCC#N | 57.2 ± 0.6 | 24.3 ± 0.6 |  |
| N#C/C=C\NCCCO | 61.0 ± 0.6 | -2.4 ± 0.6 | [1,3] hydrogen shift |
| C=CC/N=C/CC#N.O | 73.6 ± 0.6 | 14.7 ± 0.6 | loss of water |
| OCCCn1cccn1 | 82.3 ± 0.6 | -5.2 ± 0.6 |  |
| C#N.C=C/N=C/CCO | 89.8 ± 0.6 | 24.6 ± 0.6 | loss of hydrogen cyanide |
| C=O.CC/N=C/CC#N | 96.5 ± 0.6 | 20.1 ± 0.6 | loss of formaldehyde |


**COC(=O)C/N=C\F**

| product | barrier (kcal/mol) | reaction energy (kcal/mol) | kind |
|---|---|---|---|
| CO[C@@H]1C=N[C@@H](F)O1 | 68.5 ± 0.6 | 11.8 ± 0.6 |  |


**CP(C)/C=N\CC(F)F**

| product | barrier (kcal/mol) | reaction energy (kcal/mol) | kind |
|---|---|---|---|
| CP(C)/C=N\C=C\F.F | 66.8 ± 0.6 | 18.9 ± 0.6 | loss of hydrogen fluoride |
| CP(C)/C=[NH+]\[CH-]C(F)F | 68.5 ± 0.6 | 25.6 ± 0.6 | [1,2] hydrogen shift |
| C.C/P=C/N=C/C(F)F | 72.0 ± 0.6 | 22.7 ± 0.6 | loss of methane |
| CP(C)#CNCC(F)F | 78.8 ± 0.6 | 32.8 ± 0.6 | [1,2] hydrogen shift |
| CP(C)/C=N\C(F)CF | 99.5 ± 0.7 | 5.3 ± 0.6 |  |


**C#CC/N=C/CCl**

| product | barrier (kcal/mol) | reaction energy (kcal/mol) | kind |
|---|---|---|---|
| C=C=C.N#CCCl | 44.9 ± 0.5 | 3.1 ± 0.5 |  |
| C=C1CN1/C=C/Cl | 56.3 ± 0.5 | 11.1 ± 0.5 |  |
| C=C1CN1/C=C\Cl | 59.4 ± 0.5 | 11.4 ± 0.5 |  |
| C#CCN/C=C/Cl | 66.3 ± 0.5 | 4.8 ± 0.5 | [1,3] hydrogen shift |
| ClCC1C=CC=N1 | 68.2 ± 0.5 | -39.2 ± 0.5 |  |
| C=C=C/N=C/CCl | 83.5 ± 0.5 | -2.6 ± 0.5 | [1,3] hydrogen shift |


**C/N=C\c1ccccc1**

| product | barrier (kcal/mol) | reaction energy (kcal/mol) | kind |
|---|---|---|---|
| C=N/C=C1/C=CC=CC1 | 50.0 ± 0.7 | 25.6 ± 0.6 | [1,5] hydrogen shift |
| C=N[C@H]1[C@@H]2C=CC=C[C@@H]21 | 71.7 ± 2.1 | 34.7 ± 0.7 |  |
| C=N[C@@H]1C2=CC=CC[C@@H]21 | 88.2 ± 0.7 | 63.7 ± 0.6 |  |


**C/N=C\c1ccc(C)cc1**

| product | barrier (kcal/mol) | reaction energy (kcal/mol) | kind |
|---|---|---|---|
| C=N/C=C1/C=CC(C)=CC1 | 49.4 ± 0.8 | 25.0 ± 0.7 | hydrogen shift |


**CC/N=C/C1CCC1**

| product | barrier (kcal/mol) | reaction energy (kcal/mol) | kind |
|---|---|---|---|
| C/C=N/C=C/CCC | 75.9 ± 2.1 | -8.7 ± 0.6 |  |
| C=C(/C=N/CC)CC | 79.8 ± 2.1 | -7.6 ± 0.6 |  |


**C#CCC/N=C/CC=C**

| product | barrier (kcal/mol) | reaction energy (kcal/mol) | kind |
|---|---|---|---|
| C=C=CC(CC=C)N=C | 34.5 ± 0.6 | 2.6 ± 0.6 | [3,3] sigmatropic shift |
| C#CC/C=N/[C@@H]1C[C@@H]1C | 53.5 ± 0.6 | 4.7 ± 0.6 |  |
| C=CCC1C=C=CCN1 | 60.5 ± 0.6 | 12.1 ± 0.6 |  |
| C#CCCN/C=C/C=C | 63.5 ± 0.6 | -2.3 ± 0.6 | [1,3] hydrogen shift |